Isomers, calculated energies in eV (gas phase, no zero-point energy; best shapes found)

| isomer | energy |
|---|---|
| CSSC(=C=C=NN)CS | 0.00 |
| CSS/C(C#CNN)=C\S | 0.20 ± 0.03 |
| CSSC(C#CN=[NH2+])C[S-] | 1.57 ± 0.09 |

| isomer | energy |
|---|---|
| CC(=O)COC=C=CC=N | 0.00 |
| CC(=O)COC#CC1CN1 | 1.22 ± 0.03 |
| CC(=O)CO/C=C1\C2CN12 | 1.36 ± 0.03 |
| C=C(O)COC#CC1CN1 | 1.67 ± 0.03 |
| C=[NH+][CH-]C#COCC(C)=O | 1.79 ± 0.03 |

| isomer | energy |
|---|---|
| ClC1=CCC=C1 | 0.00 |
| ClC1=CC=CC1 | 0.00 |
| ClC1C=C=CC1 | 2.88 ± 0.09 |

| isomer | energy |
|---|---|
| C[C@H]1NC[C@@H](F)N1 | 0.00 |
| C/C=N/CC(N)F | 0.18 ± 0.02 |
| C/C=N/C(F)CN | 0.35 ± 0.02 |
| C/C=N\C(F)CN | 0.56 ± 0.02 |

| isomer | energy |
|---|---|
| NCC1C=CC=CC1 | 0.00 |
| C=C/C=C\C=C\CN | 0.70 ± 0.02 |
| C=CCC1=CC1CN | 2.33 ± 0.02 |

| isomer | energy |
|---|---|
| O=C/C=C/OCO | 0.00 |
| OCC1=COCO1 | 0.37 ± 0.01 |
| OC=C=COCO | 1.19 ± 0.01 |

| isomer | energy |
|---|---|
| CCC(=O)C(F)(CC)CCl | 0.00 |
| CCC(=O)C(Cl)(CC)CF | 0.11 ± 0.03 |
| C/C=C(\O)C(Cl)(CC)CF | 0.57 ± 0.03 |

| isomer | energy |
|---|---|
| FC1=CC2(CCOC2=S)NC1 | 0.00 |
| N/C=C(F)/C=C1/CCOC1=S | 0.23 ± 0.03 |
| FC1=C(C2CCOC2=S)NC1 | 1.09 ± 0.03 |
| NCC(F)=C=C1CCOC1=S | 1.11 ± 0.03 |
| NC/C(F)=C\C(=C=S)CC=O | 1.20 ± 0.03 |
| NC1C(F)=C1C1=C(S)OCC1 | 2.21 ± 0.03 |
| NCSC1=C(C#CF)CCO1 | 2.25 ± 0.03 |

| isomer | energy |
|---|---|
| CC1=CC(F)CC1=C=C=N | 0.00 |
| CC1=C(C#CN)C=C(F)C1 | 0.10 ± 0.03 |
| CC1=CC(F)C=C1C#CN | 0.21 ± 0.03 |
| CC1=C(C#CN)C=CC1F | 0.22 ± 0.03 |

| isomer | energy |
|---|---|
| N=CCC(N)C(=N)CN | 0.00 |
| N/C=C1\NNCCC1N | 0.73 ± 0.03 |
| NC[C@]12NN1CC[C@@H]2N | 0.87 ± 0.03 |